Lowest calculated barriers found (electronic energies, gas phase; products apart)

# C=CCOCCC#N
→ C=CC.N#CCC=O: activation energy 46.8 ± 0.6 kcal/mol; ΔE 5.7 ± 0.6 kcal/mol  (loss of propene)
→ C=CC#N.C=CCO: activation energy 62.2 ± 0.6 kcal/mol; ΔE 16.4 ± 0.6 kcal/mol
→ CC1COCC=C=N1: activation energy 66.0 ± 0.6 kcal/mol; ΔE 26.1 ± 0.6 kcal/mol
→ C1CC2=NC(CO1)C2: activation energy 76.3 ± 2.1 kcal/mol; ΔE 33.9 ± 0.6 kcal/mol
→ C=C=C.N#CCCO: activation energy 82.9 ± 0.6 kcal/mol; ΔE 25.1 ± 0.6 kcal/mol
→ N=C1CC=COCC1: activation energy 87.7 ± 0.6 kcal/mol; ΔE -3.9 ± 0.6 kcal/mol
→ C=CCOCC=C=N: activation energy 94.3 ± 0.6 kcal/mol; ΔE 27.0 ± 0.6 kcal/mol

* * *

# C=C(O)C=C=NC
→ C/N=C1\C=C(O)C1: activation energy 32.6 ± 0.5 kcal/mol; ΔE -2.8 ± 0.5 kcal/mol  (ring closure (ring of 4))
→ CC/C(O)=C\C#N: activation energy 48.8 ± 2.1 kcal/mol; ΔE -34.6 ± 0.5 kcal/mol  ([1,5] shift of a group)
→ CN=C=CC(C)=O: activation energy 51.1 ± 0.5 kcal/mol; ΔE -15.5 ± 0.5 kcal/mol  ([1,3] hydrogen shift)
→ C=C([O-])CC#[N+]C: activation energy 56.8 ± 0.5 kcal/mol; ΔE 31.1 ± 0.5 kcal/mol  ([1,3] hydrogen shift)
→ C/C(O)=C\C1=NC1: activation energy 60.2 ± 0.5 kcal/mol; ΔE 2.7 ± 0.5 kcal/mol
→ C=N/C=C\C(=C)O: activation energy 75.5 ± 0.5 kcal/mol; ΔE -12.1 ± 0.5 kcal/mol  ([1,3] hydrogen shift)

* * *

# C[C@@]12N=C[C@@H]1[C@@H]2Cl
→ CC1=NC=CC1Cl: activation energy 23.0 ± 2.1 kcal/mol; ΔE -46.3 ± 0.5 kcal/mol  (ring opening)
→ CC1=NC/C1=C\Cl: activation energy 56.5 ± 2.1 kcal/mol; ΔE -22.7 ± 0.5 kcal/mol
→ [C-]#[N+][C@]1(C)C[C@@H]1Cl: activation energy 73.1 ± 0.5 kcal/mol; ΔE -16.7 ± 0.5 kcal/mol